Computed barriers and reaction energies (electronic energies, gas phase; products apart; closed-shell steps only; from a machine-learned potential)

reactant: CS[CH2:2][C:1](=N)[Cl:3]
product: CS[CH:2]=[C:1]=N.[ClH:3]
bonds: broken C1–Cl3, C2–H4; formed Cl3–H4
reaction energy: 30.0 ± 0.4 kcal/mol
barrier: 46.3 ± 0.4 kcal/mol

reactant: ClC([CH2:1][S:3][CH3:4])=[NH:2]
product: ClC(=[CH2:1])[NH2:2].[S:3]=[CH2:4]
bonds: broken C1–S3, C4–H5; formed N2–H5
reaction energy: 33.6 ± 0.4 kcal/mol
barrier: 51.1 ± 0.4 kcal/mol

reactant: N=[C:1](CS[CH3:3])[Cl:2]
product: N=[C:1]1CS[CH2:3]1.[ClH:2]
bonds: broken C1–Cl2, C3–H4; formed C1–C3, Cl2–H4
reaction energy: 18.8 ± 0.4 kcal/mol
barrier: 80.8 ± 0.4 kcal/mol

reactant: CSC[C:1](=[NH:2])[Cl:3]
product: CSC/[CH:1]=[N:2]\[Cl:3]
bonds: broken C1–Cl3, N2–H4; formed C1–H4, N2–Cl3
reaction energy: 26.5 ± 0.4 kcal/mol
barrier: 95.3 ± 0.5 kcal/mol

reactant: CS[CH2:2][C:1](Cl)=[NH:3]
product: CS[CH3:2].Cl[C:1]#[N:3]
bonds: broken C1–C2, N3–H4; formed C2–H4
reaction energy: 23.1 ± 0.4 kcal/mol
barrier: 100.7 ± 0.4 kcal/mol

* * *

reactant: CC(=O)C([CH2:1]C(C)C)=[NH:2]
product: CC(=O)/C(=[CH:1]/C(C)C)[NH2:2]
bonds: broken C1–H3; formed N2–H3
reaction energy: -1.4 ± 0.6 kcal/mol
barrier: 73.1 ± 0.6 kcal/mol

reactant: CC(C)C[C:1](=N)[C:2](=O)[CH3:3]
product: CC(C)C[CH:1]=N.O=[C:2]=[CH2:3]
bonds: broken C1–C2, C3–H4; formed C1–H4
reaction energy: 31.7 ± 0.6 kcal/mol
barrier: 86.7 ± 0.7 kcal/mol

reactant: CC(=O)[C:1]([CH2:2]C(C)C)=[NH:3]
product: CC(=O)[C:1]#[N:3].CC(C)[CH3:2]
bonds: broken C1–C2, N3–H4; formed C2–H4
reaction energy: 14.7 ± 0.6 kcal/mol
barrier: 102.3 ± 0.6 kcal/mol

* * *

reactant: Cc1ccc([CH2:2][C:1](CCl)=[NH:3])[cH:4]c1
product: CC1=C[CH2:4]C(=[CH2:2])C=C1.ClC[C:1]#[N:3]
bonds: broken C1–C2, N3–H5; formed C4–H5
reaction energy: 43.8 ± 0.8 kcal/mol
barrier: 61.6 ± 0.8 kcal/mol

reactant: Cc1ccc(CC(=[NH:1])[CH2:2]Cl)cc1
product: Cc1ccc(C/C([NH2:1])=[CH:2]\Cl)cc1
bonds: broken C2–H3; formed N1–H3
reaction energy: 2.9 ± 0.8 kcal/mol
barrier: 62.8 ± 0.8 kcal/mol

reactant: Cc1cc[c:2]([CH2:1]C(=N)CCl)[cH:3]c1
product: CC1=C[C@@H:3]2[C@@H:1](C(=N)CCl)[C@@H:2]2C=C1
bonds: broken C1–H4; formed C1–C3, C2–H4
reaction energy: 32.6 ± 0.8 kcal/mol
barrier: 81.1 ± 2.2 kcal/mol

reactant: Cc1ccc([CH2:2][C:1](CCl)=[NH:3])[cH:4]c1
product: CC1=C[C@H:4]2C(=[CH:2][C@@H:1](CCl)[NH:3]2)C=C1
bonds: broken C2–H5; formed C1–H5, N3–C4
reaction energy: 25.3 ± 0.8 kcal/mol
barrier: 87.9 ± 0.9 kcal/mol

reactant: Cc1ccc([CH2:2][C:1](CCl)=[NH:3])cc1
product: Cc1ccc([CH3:2])cc1.ClC[C:1]#[N:3]
bonds: broken C1–C2, N3–H4; formed C2–H4
reaction energy: 12.7 ± 0.8 kcal/mol
barrier: 98.5 ± 0.9 kcal/mol

reactant: Cc1ccc(C[C:1](=[NH:2])[CH2:3]Cl)cc1
product: Cc1ccc(C[C:1]#[N:2])cc1.Cl[CH3:3]
bonds: broken C1–C3, N2–H4; formed C3–H4
reaction energy: 7.5 ± 0.8 kcal/mol
barrier: 101.8 ± 0.8 kcal/mol